Computed barriers and reaction energies (electronic energies, gas phase; reactants and products apart; from a machine-learned potential)

[CH2:1]=[NH:2].[SH2:3] → [CH2:1]([NH2:2])[SH:3] (addition): broken S3–H4; formed C1–S3, N2–H4; barrier 26.3 ± 0.2 kcal/mol, ΔE = -20.1 ± 0.2 kcal/mol

[CH2:1]=[NH:2].[SH2:3] → [CH3:1][NH:2][SH:3] (addition): broken S3–H4; formed C1–H4, N2–S3; barrier 60.6 ± 2.0 kcal/mol, ΔE = -7.8 ± 0.2 kcal/mol

N=[CH2:1].[SH2:2] → N=[CH:1][SH:2].[H:3][H:4] (exchange): broken C1–H3, S2–H4; formed C1–S2, H3–H4; barrier 81.0 ± 0.3 kcal/mol, ΔE = 8.9 ± 0.2 kcal/mol